Calculated start, saddle point and product (gas phase, electronic energies; ±0.5 kcal/mol)

CC(=O)OCC(C)ON=O → CC(=O)COC(C)=O.N=O

Reactant (Å):
C -1.733 -1.043 0.391
C -0.282 -0.910 0.789
C 0.653 -0.768 -0.401
O 0.102 -2.119 1.467
N 0.870 -1.804 2.626
O 1.215 -2.778 3.173
O 0.318 0.381 -1.189
C 0.803 1.558 -0.735
C 0.415 2.680 -1.650
O 1.457 1.662 0.269
H -1.875 -1.937 -0.214
H -2.364 -1.115 1.275
H -2.040 -0.177 -0.193
H -0.128 -0.075 1.474
H 0.540 -1.620 -1.067
H 1.683 -0.694 -0.058
H -0.661 2.678 -1.802
H 0.886 2.532 -2.621
H 0.736 3.622 -1.223

Transition state (Å), 38.2 kcal/mol above it:
C -1.864 -0.811 0.433
C -0.443 -1.259 0.707
C 0.565 -1.112 -0.427
O -0.257 -2.315 1.438
N 0.664 -0.888 2.604
O 1.800 -0.858 2.514
O 0.390 0.070 -1.219
C 0.822 1.213 -0.659
C 0.614 2.376 -1.579
O 1.306 1.268 0.444
H -2.310 -1.491 -0.295
H -2.437 -0.870 1.355
H -1.909 0.200 0.032
H -0.013 -0.314 1.534
H 0.421 -1.940 -1.117
H 1.578 -1.151 -0.024
H -0.447 2.474 -1.805
H 1.135 2.199 -2.517
H 0.981 3.280 -1.108

Product (Å), at +4.5 kcal/mol:
C -1.998 -0.918 0.182
C -0.639 -1.422 0.580
C 0.518 -1.210 -0.383
O -0.437 -2.029 1.607
N 2.054 -0.171 2.899
O 2.814 -0.674 2.100
O 0.346 -0.087 -1.255
C 0.388 1.105 -0.635
C 0.250 2.235 -1.605
O 0.493 1.217 0.562
H -2.205 -1.150 -0.862
H -2.746 -1.364 0.829
H -2.029 0.166 0.293
H 1.166 0.058 2.397
H 0.573 -2.072 -1.045
H 1.441 -1.122 0.184
H -0.784 2.280 -1.945
H 0.880 2.066 -2.475
H 0.509 3.166 -1.114

Changing bonds at start, saddle and product (Å; atoms numbered as listed): C2–H14 1.09, 1.33, 2.96; O4–N5 1.43, 2.06, 3.37; N5–H14 2.31, 1.39, 1.05


C=NOC(C)(C)O → C=[NH+][O-].CC(C)=O (loss of acetone)

Reactant (Å):
C -1.269 -2.274 -1.036
N -1.078 -1.275 -0.272
O 0.197 -0.753 -0.438
C 0.357 0.385 0.431
C 1.811 0.758 0.307
C -0.580 1.498 -0.002
O 0.128 0.011 1.757
H -2.234 -2.752 -0.971
H -0.506 -2.634 -1.719
H 2.427 -0.075 0.637
H 2.016 1.623 0.934
H 2.050 0.998 -0.726
H -1.616 1.177 0.093
H -0.418 2.369 0.630
H -0.391 1.766 -1.040
H -0.778 -0.309 1.803

Transition state (Å), 22.8 kcal/mol above it:
C -1.268 -2.464 -0.734
N -0.777 -1.415 -0.191
O -0.069 -0.531 -0.827
C 0.254 0.645 0.498
C 1.761 0.637 0.467
C -0.406 1.861 -0.097
O -0.324 0.091 1.509
H -1.839 -3.120 -0.097
H -1.108 -2.663 -1.782
H 2.130 -0.330 0.799
H 2.121 1.403 1.156
H 2.138 0.857 -0.530
H -1.479 1.700 -0.161
H -0.221 2.710 0.564
H -0.005 2.088 -1.083
H -0.792 -0.956 0.899

Product (Å), at +12.5 kcal/mol:
C -1.243 -2.652 -1.162
N -0.718 -1.561 -0.697
O -0.041 -0.698 -1.337
C 0.260 0.851 0.907
C 1.758 0.804 0.815
C -0.421 1.996 0.214
O -0.368 0.023 1.546
H -1.789 -3.273 -0.474
H -1.108 -2.881 -2.206
H 2.142 -0.045 1.372
H 2.181 1.729 1.209
H 2.045 0.722 -0.231
H -1.499 1.893 0.291
H -0.107 2.935 0.672
H -0.123 2.014 -0.832
H -0.849 -1.343 0.301

Bond lengths, start to saddle to product (Å; atoms in order): O3–C4 1.44, 1.80, 2.74; O7–H16 0.96, 1.30, 1.91; N2–H16 2.31, 1.18, 1.03


C[BH-](C)C(C)C#[O+] → CB(C)C(C)C=O ([1,3] hydrogen shift)

Reactant (Å):
C -0.663 -0.982 -0.439
C -1.082 -0.077 -1.583
C 0.300 -1.898 -0.679
O 1.197 -2.590 -0.837
H -1.437 -1.374 0.213
H -1.487 0.840 -1.162
H -0.227 0.187 -2.200
H -1.840 -0.544 -2.208
C -0.622 0.834 1.596
B 0.456 -0.081 0.844
C 1.594 0.689 0.020
H -0.093 1.414 2.358
H -1.113 1.563 0.947
H -1.398 0.269 2.117
H 0.857 -1.016 1.505
H 2.269 1.163 0.736
H 1.201 1.492 -0.609
H 2.224 0.051 -0.607

Transition state (Å), 7.0 kcal/mol above it:
C -0.724 -0.773 -0.448
C -1.027 -0.246 -1.835
C 0.304 -1.700 -0.314
O 1.124 -2.444 -0.649
H -1.573 -1.024 0.179
H -1.602 0.673 -1.743
H -0.105 -0.014 -2.363
H -1.600 -0.955 -2.431
C -0.528 0.715 1.841
B 0.334 0.016 0.689
C 1.520 0.845 0.009
H 0.116 1.087 2.640
H -1.065 1.578 1.435
H -1.267 0.055 2.298
H 0.778 -1.097 1.169
H 2.240 1.180 0.758
H 1.122 1.746 -0.467
H 2.084 0.301 -0.752

Product (Å), at -27.5 kcal/mol:
C -0.582 -0.640 -0.391
C -0.518 -0.436 -1.897
C 0.012 -1.958 0.020
O 0.709 -2.640 -0.694
H -1.623 -0.684 -0.036
H -1.013 0.490 -2.185
H 0.514 -0.389 -2.237
H -0.995 -1.259 -2.426
C -0.103 0.450 2.072
B 0.083 0.487 0.517
C 0.915 1.631 -0.148
H 0.819 0.706 2.597
H -0.808 1.254 2.317
H -0.508 -0.471 2.487
H -0.209 -2.283 1.052
H 1.249 2.401 0.547
H 0.387 2.105 -0.978
H 1.804 1.176 -0.598

Bond lengths, start to saddle to product (Å; atoms in order): B10–H15 1.21, 1.29, 2.84; C3–H15 2.42, 1.67, 1.10